Lowest calculated barriers found (electronic energies, gas phase; reactants and products apart; closed-shell steps only)

# CC(C)CC(C)(C)P
  CC(C)=P.CC(C)C   barrier 355 ± 2 kJ/mol, ΔE = +70 ± 2 kJ/mol
  C.CC(=P)CC(C)C   barrier 357 ± 9 kJ/mol, ΔE = +61 ± 2 kJ/mol  (loss of methane)
  CC(C)CC(C)CP   barrier 411 ± 2 kJ/mol, ΔE = -5 ± 2 kJ/mol
# C=C([SiH3])SC.CN1OC=C1O
  CS[C@@H]([SiH3])C[C@@H]1ON(C)C1=O   barrier 66 ± 4 kJ/mol, ΔE = -229 ± 3 kJ/mol  (addition)
# C=C(/C=N/OC)CC(=O)Cl
  C=C(/C=[N+](\C)[O-])CC(=O)Cl   barrier 319 ± 3 kJ/mol, ΔE = +33 ± 3 kJ/mol  ([1,2] shift of a group)
# CC(N)(C#N)C(=N)F
  CC(N)(C#N)C#N.F   barrier 230 ± 2 kJ/mol, ΔE = +34 ± 2 kJ/mol  (loss of hydrogen fluoride)
  C=C(C#N)C(=N)F.N   barrier 294 ± 2 kJ/mol, ΔE = +59 ± 2 kJ/mol  (loss of ammonia)
# C=C1O/C(=N\Cl)N1C
  C=C=NC.O=C=NCl   barrier 148 ± 2 kJ/mol, ΔE = +54 ± 2 kJ/mol  (retro-[2+2] cycloaddition)
  C=C=O.CN=C=NCl   barrier 158 ± 2 kJ/mol, ΔE = +64 ± 2 kJ/mol  (retro-[2+2] cycloaddition)
# CCCCC(Br)(Br)C(=N)CC
  C/C=C(\N)C(Br)(Br)CCCC   barrier 309 ± 3 kJ/mol, ΔE = +10 ± 3 kJ/mol  ([1,3] hydrogen shift)
  CCC#N.CCCCC(Br)Br   barrier 386 ± 3 kJ/mol, ΔE = +22 ± 3 kJ/mol
  CC=C=N.CCCCC(Br)Br   barrier 387 ± 3 kJ/mol, ΔE = +137 ± 3 kJ/mol
  CC.CCCCC(Br)(Br)C#N   barrier 449 ± 3 kJ/mol, ΔE = +57 ± 3 kJ/mol  (loss of ethane)
# C=C=C(C)OC(=C)C(C)O
  CC#CCCC(=O)C(C)O   barrier 119 ± 2 kJ/mol, ΔE = -95 ± 2 kJ/mol  ([3,3] sigmatropic shift)
  CC1=C=C[C@@](C)([C@@H](C)O)O1   barrier 297 ± 2 kJ/mol, ΔE = +47 ± 2 kJ/mol
  C=C=C(C)OC(=C)C=C.O   barrier 319 ± 2 kJ/mol, ΔE = +51 ± 2 kJ/mol  (loss of water)
# CCC(C)(C)OC#COC
  C=C(C)CC.COC=C=O   barrier 133 ± 2 kJ/mol, ΔE = -36 ± 2 kJ/mol
  CC=C(C)C.COC=C=O   barrier 134 ± 2 kJ/mol, ΔE = -40 ± 2 kJ/mol